[1,4] shift of a group: 12 computed examples (gas phase, no zero-point energy; closed-shell steps only)

(reaction energy, barrier; kJ/mol)
CC(C(=O)[O-])C1CC1 → CC1[CH-]CCOC1=O: 188 ± 1, 296 ± 2
C=CCC(C)C(=O)[O-] → C=COC(=O)C([CH2-])C: 282 ± 2, 308 ± 1
COC(=O)CC(Oc1ccccc1)C(=O)[O-] → COC(=O)CC([O-])C(=O)Oc1ccccc1: 118 ± 3, 148 ± 3
COC(Cc1ccc(Cl)cc1)C(=O)[O-] → COC(=O)C([O-])Cc1ccc(Cl)cc1: 99 ± 4, 265 ± 4
COC(=O)CC(C(=O)[O-])C(C)C → C[CH-]C(CC(=O)OC)C(=O)OC: 295 ± 2, 442 ± 3
CC(=O)/C=C(\[O-])CC1CO1 → CC(=O)C1CO[CH-]CC1=O: 149 ± 2, 323 ± 2
CS(=O)(=O)C(CO)C(=O)[O-] → COC(=O)C(CO)S(=O)[O-]: 49 ± 3, 297 ± 3
CC(C(=O)[O-])C1CCC1 → CC1[CH-]CCCOC1=O: 195 ± 2, 331 ± 2
CCC(C)C(=O)[O-] → [CH2-]C(C)C(=O)OC: 289 ± 1, 446 ± 1
NCC(C(=O)[O-])C1CC1 → NCC1[CH-]CCOC1=O: 187 ± 3, 300 ± 3
CP(C)CC(C(=O)[O-])C(F)(F)F → [CH2-]C(C(=O)OP(C)C)C(F)(F)F: 217 ± 4, 307 ± 4
CC#CCC(C(=O)[O-])C(C)C → CC#CCC([CH-]C)C(=O)OC: 302 ± 2, 424 ± 2